Computed reactions, easiest found (gas phase, electronic energies; reactants and products apart; closed-shell steps only; from a machine-learned potential, ±2 kJ/mol)

From CCC1=CCCON1

| product | reaction energy (kJ/mol) | barrier (kJ/mol) | kind |
|---|---|---|---|
| C=CC(=N)CC.C=O | -30 | 116 | retro-[4+2] cycloaddition |

---

From CC(Cl)/C=C\O.SC1ONCS1

| product | reaction energy (kJ/mol) | barrier (kJ/mol) | kind |
|---|---|---|---|
| C[C@@H](Cl)C[C@@H](O)N1CS[C@@H](S)O1 | -76 | 225 | addition |

---

From C=C(C(O)=S)C(C)O

| product | reaction energy (kJ/mol) | barrier (kJ/mol) | kind |
|---|---|---|---|
| C=C(C(=O)S)C(C)O | -11 | 117 | [1,3] hydrogen shift |
| CC(O)C1=C(O)SC1 | 53 | 172 | ring closure (ring of 4) |
| C[C@@H](O)[C@@]1(C)SC1=O | 9 | 227 |  |
| C=C1C(=S)OC1C.O | 91 | 280 | loss of water |
| C[C@@H]1O[C@@]1(C)C(O)=S | 41 | 307 |  |
| C=CC(=C)C(O)=S.O | 62 | 318 | loss of water |